Easiest reactions found, calculated (gas phase, no zero-point energy; reactants and products apart; closed-shell steps only; machine-learned potential)

reaction, reaction energy, barrier (eV)
C=C(C)C(N)(NC)SC>>C=C(C)/C(N)=N/C.CS  0.21 ± 0.03  1.22 ± 0.03
C=C(C)C(N)(NC)SC>>C=S.CNC(N)=C(C)C  0.93 ± 0.03  1.52 ± 0.03
C=C(C)C(N)(NC)SC>>C=C(C)/C(=N/C)SC.N  0.29 ± 0.03  2.62 ± 0.03
C=C(C)C(N)(NC)SC>>C/N=C(\N)SC.C=CC  0.33 ± 0.03  3.31 ± 0.03
FCC1=C[C@@H]2C=CC[C@H]1C2>>C=C[C@@H]1[C@@H]2CC=C(CF)[C@H]12  0.95 ± 0.03  1.98 ± 0.03
FCC1=C[C@@H]2C=CC[C@H]1C2>>F/C=C1\[C@H]2CC[C@@H]3[C@H](C2)[C@H]13  0.10 ± 0.03  2.22 ± 0.03
FCC1=C[C@@H]2C=CC[C@H]1C2>>F/C=C1/[C@H]2CC[C@@H]3[C@H](C2)[C@H]13  0.09 ± 0.03  2.29 ± 0.03
FCC1=C[C@@H]2C=CC[C@H]1C2>>FC[C@H]1[C@@H]2[C@@H]3C=C[C@H]1C[C@@H]32  -0.06 ± 0.03  2.31 ± 0.03
CCC(C)(O)OCON>>CCC(C)=O.NOCO  0.25 ± 0.03  1.97 ± 0.03
CCC(C)(O)OCON>>C=C(CC)OCON.O  0.74 ± 0.03  2.93 ± 0.03
CCC(C)(O)OCON>>CC(C)(O)COCON  0.21 ± 0.03  4.32 ± 0.03
FC1=C(CS)P1.NC(CP)CCl>>FC1=PC1CS.NC(CP)CCl  -0.37 ± 0.04  1.41 ± 0.09
NC(=O)C1=C[C@@H]2C=CC[C@H]1C2>>C=C[C@@H]1[C@@H]2CC=C(C(N)=O)[C@H]12  0.99 ± 0.03  1.98 ± 0.03
NC(=O)C1=C[C@@H]2C=CC[C@H]1C2>>NC1=C2[C@@H]3C[C@@H]4[C@H]2[C@@H]4[C@@H](C3)O1  2.71 ± 0.04  2.97 ± 0.04
NC(=O)C1=C[C@@H]2C=CC[C@H]1C2>>O=C1N[C@@]12C[C@@H]1C=CC[C@H]2C1  1.31 ± 0.03  3.19 ± 0.03
NC(=O)C1=C[C@@H]2C=CC[C@H]1C2>>C1=C[C@H]2C=C[C@@H](C1)C2.N=C=O  0.88 ± 0.03  3.24 ± 0.03
NC(=O)C1=C[C@@H]2C=CC[C@H]1C2>>O=C1N[C@H]2C[C@H]3C=C1[C@H](C3)C2  0.65 ± 0.03  4.05 ± 0.03
CC1NC(F)=NOC1=O>>C=CC(=O)ONC(=N)F  0.46 ± 0.03  2.91 ± 0.03
CC1NC(F)=NOC1=O>>CC1N=C=NOC1=O.F  2.41 ± 0.03  3.38 ± 0.03
CC1NC(F)=NOC1=O>>CC=C=O.N=C(F)N=O  2.64 ± 0.03  3.43 ± 0.03
CC1NC(F)=NOC1=O>>CC(=C=O)N/C(F)=N\O  1.42 ± 0.03  3.55 ± 0.03
C1=C2OC12.O=CC1NP1O>>O=C[C@@H]1N([C@@H]2C=CO2)P1O  -3.18 ± 0.03  0.83 ± 0.03
SC1=C[C@@H]2C=CC[C@H]1C2>>S=C1[C@H]2CC[C@@H]3[C@H](C2)[C@H]13  -0.16 ± 0.03  1.73 ± 0.03
SC1=C[C@@H]2C=CC[C@H]1C2>>C1[C@@H]2C[C@H]3S[C@@H]2[C@H]2[C@@H]1[C@H]23  -0.10 ± 0.03  2.14 ± 0.09
SC1=C[C@@H]2C=CC[C@H]1C2>>S=C1C[C@@H]2C=CC[C@H]1C2  -0.31 ± 0.03  2.23 ± 0.03
SC1=C[C@@H]2C=CC[C@H]1C2>>S[C@H]1[C@@H]2[C@@H]3C=C[C@H]1C[C@@H]32  0.01 ± 0.03  2.54 ± 0.03
SC1=C[C@@H]2C=CC[C@H]1C2>>S=C=CC1C=CCCC1  0.59 ± 0.03  2.94 ± 0.03
SC1=C[C@@H]2C=CC[C@H]1C2>>C=C(S)C1C=CC=CC1  0.48 ± 0.03  3.65 ± 0.09
CC1(N)CNNC1=N>>CC1(N)CNN=C1N  -0.25 ± 0.02  2.33 ± 0.02
CC1(N)CNNC1=N>>CC(=N)CNN[C]N  1.52 ± 0.02  2.65 ± 0.02
CC1(N)CNNC1=N>>C=C1CNNC1=N.N  0.91 ± 0.02  3.34 ± 0.02
CC1(N)CNNC1=N>>C[C@@]1(N)CN2N[C@]21N  1.38 ± 0.02  4.08 ± 0.02
CC(=O)C(C)(C)N(C)CS>>CC(=O)C(C)(C)[NH+](C)C[S-]  0.67 ± 0.03  1.17 ± 0.03
CC(=O)C(C)(C)N(C)CS>>CN1CSC(C)(O)C1(C)C  -0.47 ± 0.03  1.58 ± 0.03
CC(=O)C(C)(C)N(C)CS>>C=C(C)C(C)=O.CNCS  0.62 ± 0.03  2.98 ± 0.03
CC(=O)C(C)(C)N(C)CS>>C.CN1CSC(=O)C1(C)C  -0.38 ± 0.03  3.29 ± 0.03
CC(=O)C(C)(C)N(C)CS>>CN(CS)C(=O)C(C)(C)C  -0.62 ± 0.03  4.95 ± 0.03
CCCC#CC(C)=S>>CCC=C=C=C(C)S  0.47 ± 0.02  2.31 ± 0.03
CCCC#CC(C)=S>>C=C.C=C=CC(C)=S  1.10 ± 0.03  2.50 ± 0.03
CCCC#CC(C)=S>>CC/C=C\C1=C(C)S1  0.58 ± 0.03  2.89 ± 0.03
CCCC#CC(C)=S>>C=C1C=C(CCC)S1  -0.36 ± 0.03  3.46 ± 0.02
CC1=CS[C@@H](C)[C@@]1(O)S>>CC1=CSC(C)C1=S.O  -0.01 ± 0.03  1.61 ± 0.03
CC1=CS[C@@H](C)[C@@]1(O)S>>CCS/C=C(/C)C(O)=S  0.08 ± 0.03  3.03 ± 0.03